Easiest computed reactions found for c1ccc(C2CO2)cc1, by partner (electronic energies, gas phase; relative to the pair in contact; products in contact; machine-learned potential)

barrier and reaction energy in kJ/mol
hydroxide → O.c1ccc([C-]2CO2)cc1   37 ± 2   23 ± 2
cyanomethanide → N#CCCC([O-])c1ccccc1   51 ± 4   -167 ± 4
nitrite → O=NOCC([O-])c1ccccc1   81 ± 4   23 ± 4
methaniminium → C1=C[C@@]2([C@H]3CO3)C=C[C@@H]1[NH2+]C2   103 ± 3   48 ± 3
bromide → [O-]CC(Br)c1ccccc1   104 ± 3   100 ± 3